Easiest reactions found, calculated (gas phase, no zero-point energy; products apart; from a machine-learned potential, ±0.02 eV)

From N[C@@]1(O)[C@H](O)ON1[SiH3]

| product | reaction energy (eV) | barrier (eV) |
|---|---|---|
| NC(=O)C(O)ON[SiH3] | -0.99 | 1.29 |
| N.O=C1C(O)ON1[SiH3] | 0.14 | 1.57 |
| N=C(O)C(O)ON[SiH3] | -0.36 | 2.22 |
| NC(O)(N=[SiH2])C(O)O | -1.21 | 2.69 |